Calculated reaction energies (electronic energies, gas phase; relative to separate molecules; products apart, ions in contact; closed-shell steps only; ±0.6 kcal/mol)

N=NC1(F)NS1.OC1=C(S)CC1

| product | reaction energy (kcal/mol) |
|---|---|
| N=N[C@]1(F)SN1[C@]1(O)CC[C@H]1S | -21 |

[NH2+]=CCCCO

| product | reaction energy (kcal/mol) |
|---|---|
| N=CCCC[OH2+] | 41 |
| OC1CCC[NH2+]1 | -4 |
| C=CO.C=C[NH3+] | 29 |
| CCC[OH2+].[C-]#[NH+] | 41 |
| [H][H].[NH2+]=CCCC=O | 30 |
| CCCOC=[NH2+] | 4 |

C/C(CP)=C(\O)C(C)(N)O

| product | reaction energy (kcal/mol) |
|---|---|
| CC(=O)/C(O)=C(/C)CP.N | 6 |
| CC(=N)/C(O)=C(/C)CP.O | 10 |
| C[C@](N)(O)[C@@H](O)[C@@]1(C)CP1 | 2 |
| C.CC(=C\P)/C(O)=C(\N)O | 22 |

CSC(C)(C)C(O)S

| product | reaction energy (kcal/mol) |
|---|---|
| CSC(C)(C)C=S.O | 11 |
| CSC(C)(C)C=O.S | 10 |
| CSC(O)C(C)(C)S | 0 |
| C=C(C)C(O)S.CS | 24 |

C/C(C[SiH3])=N\OC=O

| product | reaction energy (kcal/mol) |
|---|---|
| C=C(C[SiH3])N1OC1O | 32 |
| C/C(=N/C[SiH3])OC=O | -22 |
| C=C(C[SiH3])N=O.C=O | 54 |

C[C@]12C=C1CC[C@H]2Br

| product | reaction energy (kcal/mol) |
|---|---|
| C=C1C=C1C.C=CBr | 31 |
| C=C1C=CCCC1Br | -53 |
| CC1=C2CC[C@@H](Br)[C@H]12 | -2 |